Isomers by computed energy, kJ/mol (gas phase, electronic energies; best shapes found)

isomer,energy
CNC/C(=N/S)C(O)CO,0
CN/C=C(/NS)C(O)CO,11 ± 3
CNC/C(=[NH+]\S)C([O-])CO,177 ± 3

isomer,energy
C=C(SC)/C(O)=C\C#N,0
C=C(SC)C(=O)C=C=N,69 ± 3
C=C(SC)C(=O)C#CN,131 ± 3
C=C(SC)C(O)=C=C=N,157 ± 3
C/[S+]=C1/CC([NH-])=C=C1O,209 ± 9